Computed activation energies (gas phase, electronic energies; closed-shell steps only; machine-learned potential)

Start: COC1=C(N)CCC(C)(O)C1

| product | barrier (kcal/mol) | kind |
|---|---|---|
| COC1=C([NH3+])[CH-]CC(C)(O)C1 | 77 ± 1 | [1,3] hydrogen shift |
| C.COC1=C(N)CCC(=O)C1 | 87 ± 1 | loss of methane |
| CO/C(C)=C(\N)CCC(C)=O | 88 ± 1 |  |

---

Start: CP1[C@@H]2CN(C(F)=S)[C@@]21C

| product | barrier (kcal/mol) | kind |
|---|---|---|
| C=C1C(C/N=C(\F)S)P1C | 46 ± 1 |  |
| C=C1C(C/N=C(/F)S)P1C | 49 ± 1 |  |
| C=CP(C)/C(C)=N\C(F)=S | 51 ± 1 |  |
| CC1=CCN(C(F)=S)P1C | 59 ± 1 |  |
| C/C(=N\C(F)=S)C1CP1C | 60 ± 2 |  |
| CC1=CP(C)CN1C(F)=S | 65 ± 2 |  |
| CPC1(C)C=CN1C(F)=S | 65 ± 1 |  |
| C=PC1(C)CCN1C(F)=S | 75 ± 1 |  |
| CP1[C@H](CN=C=S)[C@]1(C)F | 83 ± 1 |  |